Calculated reactions (gas phase, no zero-point energy; relative to separate molecules; closed-shell steps only)

CNCCC1NC1=O

| product | barrier (kcal/mol) | kind |
|---|---|---|
| CNCCC=N.[C-]#[O+] | 36.3 ± 0.6 | retro-[2+1] cycloaddition |
| CNC/C=C/C(=N)O | 48.7 ± 0.6 |  |
| CNCCCN=C=O | 49.9 ± 0.6 |  |
| CNCCC1N=C1O | 71.4 ± 0.6 | [1,3] hydrogen shift |
| CNCC/C=N/C=O | 74.0 ± 2.1 |  |
| CNC/C=C\N=C=O.[H][H] | 101.7 ± 0.6 | loss of hydrogen |

COC1OC(Br)=C(Cl)N1O

| product | barrier (kcal/mol) | kind |
|---|---|---|
| CO/C=[N+](O)/C(Cl)=C(\[O-])Br | 16.2 ± 0.7 | ring opening |
| CC(Cl)(C(=O)Br)N(O)C=O | 68.2 ± 0.7 |  |
| CO[C@H]1O[C@H](Br)C(Cl)=[N+]1[O-] | 73.8 ± 0.7 | [1,4] hydrogen shift |

CC(C)C(C)CSC[SiH3]

| product | barrier (kcal/mol) | kind |
|---|---|---|
| C=CC(C)C.CSC[SiH3] | 110.3 ± 0.6 |  |
| C=CC.CCCSC[SiH3] | 114.7 ± 0.6 | loss of propene |
| CC(C)(C)CCSC[SiH3] | 131.0 ± 2.1 |  |

C=C(O)P(C)N.ClPC1CC1

| product | barrier (kcal/mol) | kind |
|---|---|---|
| CP(N)C(C)(O)P(Cl)C1CC1 | 31.5 ± 0.8 | addition |
| CP(N)C(O)CP(Cl)C1CC1 | 36.7 ± 0.8 | addition |

C=Cc1cccc[n+]1C(C)=O

| product | barrier (kcal/mol) | kind |
|---|---|---|
| C=CC1=[N+]=CC(C(C)=O)C=C1 | 38.5 ± 0.8 | [1,5] shift of a group |
| C=C=c1cccc/[n+]1=C(\C)O | 47.2 ± 0.8 | hydrogen shift |
| C=C1OC(C)c2cccc[n+]21 | 56.5 ± 0.8 |  |

CC#CC(BN)CC

| product | barrier (kcal/mol) | kind |
|---|---|---|
| CCC=C=C(C)BN | 31.5 ± 0.6 | [1,3] shift of a group |
| C=C.CC=C=CBN | 58.1 ± 0.6 | loss of ethylene |
| CCC1C=C(C)B1N | 75.1 ± 0.6 |  |

N#CC[C@H]1C(=O)OC[C@H]1C=O

| product | barrier (kcal/mol) | kind |
|---|---|---|
| O=C1OC[C@@H]2[C@H]1C=C=N[C@H]2O | 59.4 ± 0.8 |  |
| N#CCC(C=O)C(C=O)C=O | 89.8 ± 0.8 |  |
| C=C(C=O)C(CC#N)C(=O)O | 91.9 ± 0.8 |  |

CO[C@H]1COC(=O)[C@H]1P(C)C

| product | barrier (kcal/mol) | kind |
|---|---|---|
| C=PC.COC1C=C(O)OC1 | 58.1 ± 0.8 |  |
| COC1C=C(OP(C)C)OC1 | 62.3 ± 0.8 | [1,3] shift of a group |
| COC(CO)C(=C=O)P(C)C | 75.6 ± 0.8 |  |
| CO[C@@H](C=O)[C@@H](C=O)P(C)C | 83.9 ± 0.8 |  |

C=C1CCPO1.SNC1=CCN1

| product | barrier (kcal/mol) | kind |
|---|---|---|
| C[C@]1([C@H]2CN=C2NS)CCPO1 | 26.4 ± 0.8 | addition |
| C[C@]1([C@H]2CN/C2=N\S)CCPO1 | 28.2 ± 0.9 | addition |
| SNC1=NC[C@H]1C[C@H]1CCPO1 | 31.0 ± 0.8 | addition |
| S/N=C1\NC[C@H]1C[C@@H]1CCPO1 | 31.5 ± 0.9 | addition |

CC(=N)C(C)Cl.N=CS/N=C\F

| product | barrier (kcal/mol) | kind |
|---|---|---|
| C[C@H](Cl)[C@@](C)(NC=N)/[N+]([S-])=C/F | 40.9 ± 0.9 |  |

CCNCC(C)(O)Cl

| product | barrier (kcal/mol) | kind |
|---|---|---|
| CCNCC(C)=O.Cl | 36.5 ± 0.6 | loss of hydrogen chloride |
| CC[NH2+]CC(C)=O.[Cl-] | 38.5 ± 0.6 | loss of chloride |
| C=C.CC(O)(Cl)CN | 76.6 ± 0.6 | loss of ethylene |
| C=C(Cl)CNCC.O | 79.4 ± 0.6 | loss of water |
| CCN/C=C(\C)Cl.O | 81.6 ± 0.6 | loss of water |
| CC(=O)Cl.CCNC | 90.3 ± 0.6 |  |

CS[C@H]1C(=O)OC[C@@H]1Br

| product | barrier (kcal/mol) | kind |
|---|---|---|
| C=S.OC1=CC(Br)CO1 | 54.6 ± 0.6 |  |
| Br.CSC1=CCOC1=O | 55.1 ± 0.6 | loss of hydrogen bromide |
| Br.CSC1C=COC1=O | 62.0 ± 0.7 | loss of hydrogen bromide |
| CSC1=C(O)OCC1Br | 76.6 ± 0.6 | [1,3] hydrogen shift |
| CSC(=C=O)C(Br)CO | 78.0 ± 0.6 |  |
| CS[C@@H](C=O)[C@@H](Br)C=O | 82.6 ± 0.6 |  |